Calculated reactions (electronic energies, gas phase; products apart; ±3 kJ/mol)

C=C[C@:1]1([O:2][CH3:3])N=[N:4]C[C@@H]1CO>>C=C[C:1]1=N[NH:4]CC1CO.[O:2]=[CH2:3]
broken C1-O2, C3-H5; formed N4-H5
Ea = 210 kJ/mol   ΔE 21 kJ/mol